Loss of hydrogen sulfide, calculated barrier (gas phase, no zero-point energy; closed-shell steps only; machine-learned potential)

barrier in kcal/mol
CCCCC(C)(S)CF → C=C(CF)CCCC.S: 66.7 ± 0.7
CC[C@H](O)[C@@](N)([SiH3])S → CCC(O)C(=N)[SiH3].S: 35.9 ± 0.6
O=CCCC(S)Cl → O=CC/C=C\Cl.S: 73.2 ± 2.1
CC(CS)C1(F)CC=CC1 → C=C(C)C1(F)CC=CC1.S: 72.5 ± 0.7
CC/C(=C/N)N(S)S → C/C=C(\C=N)NS.S: 82.9 ± 0.6
OCNCS → C=NCO.S: 43.9 ± 0.4